Calculated reactions, lowest barriers found (electronic energies, gas phase; products apart; machine-learned potential, ±3 kJ/mol)

**CCC(C)(N)C(=C=CCl)CN**

| product | barrier (kJ/mol) | reaction energy (kJ/mol) | kind |
|---|---|---|---|
| C=N.CCC(C)(N)C#CCCl | 210 | +98 |  |
| C#C/C(=C/N)C(C)(N)CC.Cl | 218 | +33 | loss of hydrogen chloride |
| C=C(N)CC.NCC#CCCl | 229 | +93 |  |
| CC[C@](C)(N)C1=C[C@H](Cl)NC1 | 318 | -131 |  |
| C=N.CCC(C)(N)C=C=CCl | 430 | +100 |  |